Calculated reaction path (gas phase, no zero-point energy; ±3 kJ/mol)

O=C1BCCC2NN12 → [O+]#C[BH-]1CCC2NN12 ([1,2] shift of a group)

Reactant (Å):
O -1.46 -0.47 -2.24
C -0.79 -0.81 -1.29
B 0.77 -0.57 -1.35
C 1.10 0.59 -0.36
C 0.57 0.22 1.05
C -0.76 -0.49 1.11
N -2.02 0.06 0.63
N -1.37 -1.11 -0.04
H 1.50 -1.14 -2.09
H 0.58 1.48 -0.73
H 2.16 0.86 -0.30
H 0.52 1.11 1.69
H 1.30 -0.45 1.52
H -0.90 -1.06 2.02
H -1.82 0.87 0.03

Transition state (Å), 34 kJ/mol above it:
O -1.75 -0.50 -2.44
C -0.83 -0.62 -1.73
B 0.57 -0.55 -1.19
C 0.97 0.72 -0.36
C 0.67 0.24 1.07
C -0.63 -0.52 1.07
N -1.83 0.04 0.53
N -1.16 -1.11 -0.16
H 1.21 -1.55 -1.18
H 0.41 1.62 -0.61
H 2.03 0.97 -0.46
H 0.63 1.05 1.80
H 1.46 -0.44 1.39
H -0.80 -1.15 1.93
H -1.59 0.89 0.02

Product (Å), at -84 kJ/mol:
O -1.39 -0.14 -3.17
C -0.79 -0.36 -2.25
B 0.09 -0.69 -0.96
C 0.80 0.64 -0.34
C 0.72 0.30 1.16
C -0.50 -0.58 1.32
N -1.73 -0.14 0.70
N -0.89 -1.25 0.09
H 0.83 -1.54 -1.39
H 0.29 1.58 -0.55
H 1.83 0.77 -0.67
H 0.67 1.18 1.80
H 1.60 -0.28 1.46
H -0.63 -1.14 2.24
H -1.52 0.73 0.21

Changing bonds at start, saddle and product (Å; atoms numbered as listed): C2–N8 1.41, 1.68, 2.51; B3–N8 2.56, 2.09, 1.54


C[C@]1(C(=C=O)[C@H]([SiH3])SS)CN1 → CC1(C2C(=O)S(=S)C2[SiH3])CN1

Reactant (Å):
C 0.13 -0.38 -2.28
C -0.12 0.51 -1.10
C 0.78 0.32 0.08
C 1.51 1.35 0.46
O 2.12 2.28 0.82
C 0.84 -0.99 0.83
Si -0.84 -1.80 1.15
S 1.78 -0.87 2.39
S 0.69 0.39 3.57
C -1.49 1.04 -0.86
N -0.42 1.93 -1.35
H 0.06 -1.44 -1.99
H -0.61 -0.20 -3.06
H 1.13 -0.21 -2.68
H 1.44 -1.73 0.29
H -1.69 -0.94 1.99
H -0.58 -3.09 1.81
H -1.53 -2.05 -0.14
H 1.22 1.56 3.16
H -1.81 1.24 0.15
H -2.26 0.74 -1.55
H -0.53 2.07 -2.35

Transition state (Å), 114 kJ/mol above it:
C -0.24 0.03 -2.03
C -0.25 0.78 -0.73
C 0.76 0.34 0.31
C 2.00 0.96 0.12
O 2.96 1.52 -0.10
C 1.01 -1.14 0.69
Si -0.60 -2.11 1.00
S 1.93 -0.98 2.25
S 0.41 0.00 3.21
C -1.49 1.41 -0.23
N -0.39 2.24 -0.75
H -0.41 -1.04 -1.87
H -1.03 0.39 -2.69
H 0.71 0.15 -2.54
H 1.64 -1.65 -0.05
H -1.79 -1.26 1.06
H -0.44 -2.97 2.18
H -0.77 -2.97 -0.21
H 0.42 0.71 1.42
H -1.65 1.48 0.84
H -2.38 1.30 -0.83
H -0.61 2.54 -1.69

Product (Å), at 18 kJ/mol:
C 0.83 0.26 -2.11
C -0.10 0.71 -1.02
C 0.30 0.39 0.40
C 1.75 0.68 0.77
O 2.54 1.51 0.52
C 0.33 -1.09 0.84
Si -1.13 -1.75 1.83
S 1.91 -0.93 1.79
S 1.47 -0.39 3.64
C -1.56 0.81 -1.30
N -0.74 2.03 -1.14
H 1.03 -0.81 -2.05
H 0.39 0.46 -3.09
H 1.78 0.79 -2.05
H 0.57 -1.75 -0.00
H -1.69 -0.69 2.68
H -0.73 -2.93 2.60
H -2.15 -2.14 0.82
H -0.32 0.98 1.08
H -2.27 0.64 -0.51
H -1.89 0.54 -2.29
H -0.53 2.42 -2.05

Bond lengths, start to saddle to product (Å; atoms in order): S9–H19 1.34, 1.93, 3.40; C3–H19 3.35, 1.21, 1.09; C4–S8 2.96, 2.88, 1.91